Retro-[2+2] cycloaddition: 10 computed examples (electronic energies, gas phase; products apart; closed-shell steps only)

barrier, reaction energy in kJ/mol
C=C(N)SC1CC(=S)O1 → C=CSC(=C)N.O=C=S: 110 ± 3, -62 ± 3
NO[C@]1(O)N[C@H](N)O1 → N=C(O)ON.NC=O: 132 ± 2, -40 ± 2
CN[C@]1(O)OC[C@@H]1CO → C=O.CN/C(O)=C\CO: 147 ± 3, 77 ± 3
C=CCC1(Cl)CC(=S)O1 → C=CCC(=C)Cl.O=C=S: 155 ± 3, -60 ± 3
CN[C@]1(O)OC[C@@H]1CO → C=CCO.CNC(=O)O: 202 ± 3, -70 ± 3
CCN1N(F)CC1(C)CO → C=NF.CC/N=C(/C)CO: 216 ± 9, 10 ± 3
C=C=CN1C(Cl)OC1(F)F → C=C=CN=C(F)F.O=CCl: 219 ± 3, 27 ± 3
CO[C@]1([C@H](N)Br)CCO1 → C=C.COC(=O)C(N)Br: 224 ± 3, -27 ± 3
CC1(O)CSC1(C)C → C=C(C)O.CC(C)=S: 286 ± 9, 91 ± 3
FC1COC12CC2 → C=O.FC=C1CC1: 320 ± 2, 88 ± 2